Easiest reactions found, calculated (electronic energies, gas phase; products apart; closed-shell steps only; machine-learned potential)

product, barrier, reaction energy (kcal/mol)

Start: CCC(C)OC=C=S
C/C=C/C.O=CC=S	47.6 ± 0.6	2.7 ± 0.6
C/C=C\C.O=CC=S	48.1 ± 0.6	3.8 ± 0.6
C#CS.CCC(C)=O	48.7 ± 0.6	10.2 ± 0.6
C=CCC.O=CC=S	48.9 ± 0.6	5.2 ± 0.6
CC[C@H]1C[C@@H]2S[C@@H]2O1	51.7 ± 0.6	-28.3 ± 0.6
C=CCC.OC=C=S	64.3 ± 0.6	20.8 ± 0.6


Start: OCC1(CO)CCCN1
CO.OCC1=NCCC1	84.0 ± 2.1	17.6 ± 0.6
OCCC1(O)CCCN1	94.1 ± 0.6	-4.4 ± 0.6
C=O.OCC1CCCN1	95.3 ± 0.7	24.4 ± 0.6
CCCN=C(CO)CO	109.6 ± 0.6	15.7 ± 0.6
C=NC(CC)(CO)CO	112.3 ± 0.6	18.4 ± 0.6


Start: C[C@H]1CO[C@](C)(N)[C@H]1N
CC(=N)[C@@H](N)[C@@H](C)CO	54.0 ± 0.6	7.1 ± 0.6
C[C@H](C=N)CO[C@H](C)N	97.3 ± 0.6	15.1 ± 0.6